Reactions found by calculation (gas phase, electronic energies; reactants and products apart; closed-shell steps only)

reactant: C[SiH2]C/C=[C:1](/[OH:2])[Br:3]
product: C[SiH2]CC=[C:1]=[O:2].[BrH:3]
bonds: broken C1–Br3, O2–H4; formed Br3–H4
reaction energy: 12.5 ± 0.6 kcal/mol
barrier: 43.5 ± 0.6 kcal/mol

reactant: C[SiH2]C/[CH:1]=C(\Br)[OH:2]
product: C[SiH2]C[CH2:1]C(Br)=[O:2]
bonds: broken O2–H3; formed C1–H3
reaction energy: -18.5 ± 0.5 kcal/mol
barrier: 58.5 ± 0.5 kcal/mol

reactant: O/[C:4](Br)=C/[CH2:3][SiH2:2][CH3:1]
product: O[CH:4](Br)C=[CH2:3].[CH2:1]=[SiH2:2]
bonds: broken C1–H5, Si2–C3; formed C4–H5
reaction energy: 54.1 ± 0.5 kcal/mol
barrier: 63.2 ± 0.5 kcal/mol

reactant: CN1C=C[CH2:1][N:2]1C(=O)F
product: C[N+](=C/C=[CH2:1])/[N:2]=C(\[O-])F
bonds: broken C1–N2
reaction energy: 14.7 ± 0.7 kcal/mol
barrier: 39.3 ± 0.7 kcal/mol

reactant: FC([N:3]1CC=C[N:2]1[CH3:1])=[O:4]
product: F/C(=[N:3]\C/C=C\[N:2]=[CH2:1])[OH:4]
bonds: broken C1–H5, N2–N3; formed O4–H5
reaction energy: 5.8 ± 0.7 kcal/mol
barrier: 55.6 ± 0.6 kcal/mol

reactant: C[N:1]1C=[CH:2]C[N:3]1C(F)=[O:4]
product: C/[N:1]=C\[CH:2]1C[N:3]=C(F)[O:4]1
bonds: broken N1–N3; formed C2–O4
reaction energy: 1.7 ± 0.6 kcal/mol
barrier: 66.8 ± 0.7 kcal/mol

reactant: C[CH:3]1CC[N:4]=N1.[SiH3][C:1]1=[CH:2]CO1
product: C[C:3]1=N[N:4]([C:1]2([SiH3])OC[CH2:2]2)CC1
bonds: broken C3–H5; formed C1–N4, C2–H5
reaction energy: -30.2 ± 0.8 kcal/mol
barrier: 28.3 ± 0.8 kcal/mol

reactant: C[CH:3]1CC[N:4]=N1.[SiH3][C:1]1=[CH:2]CO1
product: C[C:3]1=N[N:4]([C@@H:2]2CO[C@H:1]2[SiH3])CC1
bonds: broken C3–H5; formed C1–H5, C2–N4
reaction energy: -26.7 ± 0.8 kcal/mol
barrier: 31.2 ± 0.8 kcal/mol

reactant: CC1C[CH2:3]N=[N:4]1.[SiH3][C:1]1=[CH:2]CO1
product: C[C@H]1C[CH:3]=N[N:4]1[C@@H:2]1CO[C@H:1]1[SiH3]
bonds: broken C3–H5; formed C1–H5, C2–N4
reaction energy: -24.3 ± 0.8 kcal/mol
barrier: 32.0 ± 0.8 kcal/mol

reactant: CC1C[CH2:3]N=[N:4]1.[SiH3][C:1]1=[CH:2]CO1
product: C[C@@H]1C[CH:3]=N[N:4]1[C@@:1]1([SiH3])OC[CH2:2]1
bonds: broken C3–H5; formed C1–N4, C2–H5
reaction energy: -26.6 ± 0.8 kcal/mol
barrier: 32.1 ± 0.8 kcal/mol

reactant: C1=C([SiH3:1])OC1.CC1CC[N:2]=[N:3]1
product: CC1CC[N:2]([SiH2:1]C2=CCO2)[NH:3]1
bonds: broken Si1–H4; formed Si1–N2, H4–N3
reaction energy: -30.1 ± 0.8 kcal/mol
barrier: 39.6 ± 2.1 kcal/mol

reactant: CC(F)C(C)(C)/C(=[CH:1]\C)[NH2:2]
product: CC(F)C(C)(C)C([CH2:1]C)=[NH:2]
bonds: broken N2–H3; formed C1–H3
reaction energy: -8.1 ± 0.7 kcal/mol
barrier: 59.8 ± 0.7 kcal/mol

reactant: CC(F)C(C)(C)/C(=[CH:1]\C)[NH2:2]
product: CC(F)C(C)(C)/C(=[C-:1]\C)[NH3+:2]
bonds: broken C1–H3; formed N2–H3
reaction energy: 67.4 ± 0.7 kcal/mol
barrier: 70.4 ± 0.7 kcal/mol

reactant: C/C=[C:1](/[NH2:2])[C:3](C)(C(C)F)[CH3:4]
product: C/C=[C-:1]/[NH3+:2].CC(F)[C:3](C)=[CH2:4]
bonds: broken C1–C3, C4–H5; formed N2–H5
reaction energy: 81.5 ± 0.7 kcal/mol
barrier: 87.0 ± 0.7 kcal/mol